Ring opening, calculated barrier and reaction energy (gas phase, electronic energies; closed-shell steps only; from a machine-learned potential)

(barrier, reaction energy; kcal/mol)
CC[C@]1(N=S)C[C@@H]1S>>CC/C(CC=[SH+])=N/[S-]  12.5 ± 2.1  9.9 ± 2.1
CC(F)C1=COO1>>CC(F)C(=O)C=O  13.5 ± 2.1  -83.0 ± 0.5
CO[C@@H]1[C@H]2OC(C)=C2P[C@H]1C>>CO[C@@H]1C=C(C(C)=O)P[C@H]1C  20.5 ± 0.8  -31.5 ± 0.8
C/C=C(\Cl)N1NS1>>C/C=C(Cl)/N=[NH+]/[S-]  21.7 ± 2.1  -21.6 ± 0.5
C[SiH2]C1=COC1>>C=C(C=O)[SiH2]C  27.3 ± 0.4  -24.9 ± 0.4
C=C=CC1C=CC1=O>>C=C=C/C=C\C=C=O  27.5 ± 0.3  -7.2 ± 0.3
C#CC1=C(C#C)OC1>>C#CC(=C)C(=O)C#C  28.7 ± 0.3  -21.1 ± 0.3
PC1=CNC=C=N1>>N#C[CH-]/[NH+]=C\C#[PH2]  33.6 ± 2.1  25.1 ± 2.1
CCN1NP1>>CC/N=[NH+]\[PH-]  36.6 ± 2.0  1.4 ± 0.3
O=C(Cl)C1=C(Br)[C@H]2S[C@@H]12>>O=C(Cl)c1cscc1Br  37.6 ± 2.1  -53.2 ± 0.6
C=NC[C@H]1C=N[C@]1(F)Cl>>C=NC/C=C\N=C(\F)Cl  41.6 ± 0.7  -8.7 ± 0.6
CN(O)C1=C(F)[C@H]2CO[C@@]12C>>CC1=C(N(C)O)C(F)=CCO1  42.1 ± 2.1  -27.3 ± 0.8
F[C@H]1[C@H]2O[C]N12>>F/C=[N+]1/[C]O[CH-]1  44.0 ± 2.0  23.6 ± 0.5
C=C[C@H](C)[C@]1(S)CS1>>C=CC(C)C(=[SH+])C[S-]  46.1 ± 2.1  45.3 ± 2.1
O=C(CC1CCC1)C(=O)CC1CO1>>[CH2-]/[O+]=C\CC(=O)C(=O)CC1CCC1  61.6 ± 2.1  44.3 ± 0.5